Calculated start, saddle point and product (gas phase, electronic energies; ±2 kJ/mol)

CC1=C(F)OCC1=N → C/C(C(=O)F)=C1/CN1 ([1,5] shift of a group)

Reactant (Å):
C 0.020 -1.425 -1.180
C -0.227 -0.252 -0.300
C -1.358 0.447 -0.123
F -2.522 0.262 -0.692
O -1.352 1.472 0.730
C -0.001 1.526 1.250
C 0.740 0.387 0.578
N 1.967 0.144 0.822
H 0.797 -1.204 -1.913
H 0.352 -2.284 -0.596
H -0.882 -1.706 -1.717
H 0.421 2.494 0.996
H -0.046 1.406 2.328
H 2.287 -0.656 0.278

Transition state (Å), 193 kJ/mol above it:
C -0.118 -1.391 -1.261
C -0.267 -0.228 -0.335
C -1.423 0.578 -0.192
F -2.480 0.235 -0.934
O -1.552 1.536 0.571
C 0.403 1.399 1.360
C 0.622 0.187 0.627
N 1.793 0.001 1.201
H 0.354 -1.109 -2.202
H 0.496 -2.163 -0.798
H -1.087 -1.827 -1.495
H 0.650 2.335 0.884
H 0.251 1.375 2.428
H 2.555 -0.316 0.608

Product (Å), at +65 kJ/mol:
C -0.226 -1.374 -1.158
C -0.431 -0.155 -0.311
C -1.633 0.676 -0.453
F -2.441 0.186 -1.426
O -1.949 1.654 0.140
C 0.942 1.184 1.581
C 0.445 0.243 0.609
N 1.655 -0.087 1.195
H -0.154 -1.116 -2.213
H 0.690 -1.878 -0.858
H -1.055 -2.070 -1.048
H 1.324 2.124 1.210
H 0.566 1.181 2.593
H 2.463 0.043 0.598

Changing bonds at start, saddle and product (Å; atoms numbered as listed): O5–C6 1.45, 2.11, 3.26; C6–N8 2.44, 1.98, 1.51